Isomers, calculated energies in eV (electronic energies, gas phase; best shapes found; from a machine-learned potential, ±0.02 eV)

isomer,energy
O=C1COC(F)CO1,0.00
O=C1CO[C@@H](F)[C@H]1O,0.28
O=C1[C@@H](O)CO[C@H]1F,0.44
O[C@]12CO[C@@H](F)[C@H]1O2,1.21

isomer,energy
C=C=C(C)/C=N/C,0.00
CCC#C/C=N/C,0.13
C=NC=C=CCC,0.28
CC=C=C=CNC,0.54
CNC=C=C1CC1,1.13